Calculated relative energies of isomers, kJ/mol (gas phase, no zero-point energy; best shapes found; ±2 kJ/mol)

| isomer | energy |
|---|---|
| CCCSC(C)=O | 0 |
| CCCCC(O)=S | 21 |
| C=C(O)SCCC | 89 |